Substituent effects on [R]CC(=O)CO (loss of hydrogen), computed (gas phase, no zero-point energy; products apart; closed-shell steps only; lowest routes found)

R = fluoro: O=C(CO)CF → O=CC(=O)CF.[H][H]

| R | barrier (kcal/mol) | reaction energy (kcal/mol) |
|---|---|---|
| cyano | 99.3 ± 0.5 | 32.4 ± 0.5 |
| dimethylamino | 100.6 ± 0.6 | 32.3 ± 0.6 |
| difluoromethyl | 99.5 ± 0.6 | 31.4 ± 0.6 |
| fluoro | 100.9 ± 0.4 | 33.0 ± 0.4 |
| hydroxy | 97.9 ± 0.3 | 31.3 ± 0.2 |
| ethyl | 98.7 ± 0.3 | 30.9 ± 0.3 |